Calculated relative energies of isomers, kJ/mol (gas phase, no zero-point energy; best shapes found; from a machine-learned potential, ±3 kJ/mol)

| isomer | energy |
|---|---|
| CC(C)CC1=CSNC1 | 0 |
| CC(C)/C=C(/C=S)CN | 6 |
| CC(C)CC1(C=S)CN1 | 54 |

| isomer | energy |
|---|---|
| C=C(CC)C(=O)C(C)C | 0 |
| CC(C)C(=O)C1(C)CC1 | 22 |
| C=C/C(C)=C(\O)C(C)C | 43 |

| isomer | energy |
|---|---|
| CC1=C(N)CCNN1C | 0 |
| CC1=C(N)[CH-]CN[NH+]1C | 203 |
| CC1=C(N)C[CH-]N[NH+]1C | 295 |

| isomer | energy |
|---|---|
| C[C@]1(Br)NO[Si@H](N)O1 | 0 |
| CC(Br)(N=O)O[SiH2]N | 220 |
| N[SiH2]OC(CBr)N=O | 242 |

| isomer | energy |
|---|---|
| CC#CC1=NCC(C=N)O1 | 0 |
| CC#CC1=NCOC=CN1 | 29 |
| C=NC1(C#CC)NC=CO1 | 92 |

| isomer | energy |
|---|---|
| NCC(CCNO)C(=O)S | 0 |
| NCC(CCNO)C(O)=S | 8 |
| NC/C(CCNO)=C(\O)S | 54 |